Loss of ketene: 9 computed examples (gas phase, no zero-point energy; products apart, ions in contact; closed-shell steps only; from a machine-learned potential)

reaction energy in kcal/mol
CCC(F)(CC)C(C)=O>>C=C=O.CCC(F)CC  29.8 ± 0.6
CC(=O)OC1=NSCCC1>>C=C=O.O=C1CCCSN1  24.6 ± 0.7
C=C([O-])Cc1cccs1>>C=C=C/C=C\[S-].C=C=O  50.9 ± 0.6
C=C(O)SCC1CNC1=C>>C=C1NCC1CS.C=C=O  15.6 ± 0.7
CNCOC(C)=O>>C=C=O.CNCO  42.2 ± 0.5
C#COC(=N)CN>>C=C=O.N#CCN  -24.8 ± 0.5
C=CC(=C=S)C(C)=O>>C=C=O.C=CC#CS  46.6 ± 0.6
C=C([O-])CC1CO1>>C=C=O.C=CC[O-]  27.1 ± 0.3
C=C([O-])CC1CCC1>>C=C=O.C=CCC[CH2-]  65.7 ± 2.0